Isomers, calculated energies in kJ/mol (gas phase, no zero-point energy; best shapes found; machine-learned potential)

| isomer | energy |
|---|---|
| NC1C=C([O-])C=C(c2cccs2)C1=O | 0 |
| NC1([O-])C=CC(=O)C=C1c1cccs1 | 21 ± 4 |
| NC1(c2cccs2)C=C([O-])C=CC1=O | 22 ± 4 |

---

| isomer | energy |
|---|---|
| Oc1cnsc1 | 0 |
| O=C1C=NSC1 | 29 ± 2 |
| Oc1[c-][nH+]sc1 | 157 ± 2 |
| OC1(C=S)C=N1 | 200 ± 2 |
| OC1=CN=[SH]#C1 | 313 ± 2 |